Loss of hydrogen sulfide: 12 computed examples (electronic energies, gas phase; products apart; closed-shell steps only)

barrier, reaction energy in eV
- C/C(N)=C/C(C)(C)S → CC(=N)C=C(C)C.S: 1.35 ± 0.02, 0.76 ± 0.02
- C=C1CN=CC1(C)S → C=C1C=NC=C1C.S: 2.12 ± 0.02, 0.57 ± 0.02
- C=C(C)/C(=C\N)ONCS → C=NO/C(=C/N)C(=C)C.S: 2.23 ± 0.03, 0.47 ± 0.03
- CC1(S)CC=C(CN)O1 → Cc1ccc(CN)o1.S: 2.25 ± 0.03, 0.16 ± 0.03
- CC1(S)CC=C(CN)O1 → C=C1CC=C(CN)O1.S: 2.40 ± 0.03, 0.90 ± 0.03
- C=NSCC(S)ON → C=NS/C=C/ON.S: 2.65 ± 0.03, 0.97 ± 0.02
- CC(C)(S)C1(C)OP1 → C=C(C)C1(C)OP1.S: 2.74 ± 0.02, 0.90 ± 0.03
- CCCC(CS)CNS → CCCC(C=N)CS.S: 2.88 ± 0.09, 0.09 ± 0.03
- CC[C@@H]1C=C(CS)[C@H]1C → C=C1C=C(CC)C1C.S: 2.94 ± 0.03, 0.80 ± 0.03
- CC(C)C(C=N)CS → C=C(C=N)C(C)C.S: 3.10 ± 0.03, 0.69 ± 0.02
- CCC(S)C(C)=O → C/C=C\C(C)=O.S: 3.20 ± 0.09, 0.91 ± 0.02
- CN/N=C(/Br)CCS → C=C/C(Br)=N\NC.S: 3.28 ± 0.03, 0.90 ± 0.02